Lowest calculated barriers found (gas phase, electronic energies; reactants and products apart; closed-shell steps only; machine-learned potential)

reaction, barrier, reaction energy (kcal/mol)
CO[C@@]12NC[C@@H]1CO2 -> C=CCNC(=O)OC | 27.4 ± 0.6 | -48.0 ± 0.6
CO[C@@]12NC[C@@H]1CO2 -> C=O.COC1=CCN1 | 31.7 ± 0.6 | +20.1 ± 0.6
CO[C@@]12NC[C@@H]1CO2 -> COCC1CNC1=O | 61.5 ± 0.6 | -31.5 ± 0.6
CO[C@@]12NC[C@@H]1CO2 -> C=N.COC1=CCO1 | 62.5 ± 0.6 | +24.2 ± 0.6
CO[C@@]12NC[C@@H]1CO2 -> CNCC1COC1=O | 67.3 ± 0.6 | -35.4 ± 0.6
C=C1CCC1=O.N[SiH2]NC=O -> N[SiH2]N(C=O)CC1=C(O)CC1 | 39.3 ± 0.8 | -9.3 ± 0.8
C=C1CCC1=O.N[SiH2]NC=O -> N[SiH](CC1=C(O)CC1)NC=O | 42.9 ± 0.8 | -22.9 ± 0.8
C=C1CCC1=O.N[SiH2]NC=O -> N[SiH2]NC(=O)CC1=C(O)CC1 | 50.2 ± 0.8 | -20.7 ± 0.8
CCC(=O)/C(NC)=C(\C)CO -> C=C(C)/C(=N/C)C(=O)CC.O | 39.4 ± 0.8 | +6.1 ± 0.8
CCC(=O)/C(NC)=C(\C)CO -> CCC(=O)/C(=N\C)C(C)CO | 56.0 ± 0.8 | -4.8 ± 0.8
CC(=O)OCOC1=C(C)N1 -> CC(=N)[C]OCOC(C)=O | 14.6 ± 0.7 | -7.8 ± 0.7
CC(=O)OCOC1=C(C)N1 -> C[C@@H]1OCOC2=N[C@@]2(C)O1 | 42.8 ± 1.0 | -20.1 ± 0.7
CC(=O)OCOC1=C(C)N1 -> CC(=O)OCC1(C)OC1=N | 52.1 ± 0.7 | -52.2 ± 0.7
OBOC=S -> O=CSBO | 16.6 ± 0.3 | +5.0 ± 0.3
OBOC=S -> BO.O=C=S | 52.8 ± 0.3 | +21.4 ± 0.3
C/N=N\COC(O)O -> C/N=N\COC=O.O | 44.9 ± 0.6 | +4.0 ± 0.6
C/N=N\COC(O)O -> CCOC(O)O.N#N | 50.3 ± 2.1 | -63.2 ± 0.6
C/N=N\COC(O)O -> C=NNC.O=C(O)O | 55.0 ± 0.6 | -22.9 ± 0.6
C/N=N\COC(O)O -> C=N/N=C/OC(O)O.[H][H] | 57.9 ± 0.6 | +10.6 ± 0.6
C/N=N\COC(O)O -> C=NN=C.OC(O)O | 62.6 ± 0.6 | +3.5 ± 0.6
CP1CC(CF)C1=S -> C=P1(C)S/C1=C/CF | 54.5 ± 2.1 | +25.3 ± 0.6
CP1CC(CF)C1=S -> C=C1CP(C)C1=S.F | 60.2 ± 0.6 | +10.2 ± 0.6
CP1CC(CF)C1=S -> C=CCP(C)C(F)=S | 63.1 ± 0.6 | +0.9 ± 0.6
CP1CC(CF)C1=S -> C=PCC(C=S)CF | 65.6 ± 0.6 | +15.7 ± 0.6
CP1CC(CF)C1=S -> CP1CC(F)CC1=S | 77.7 ± 0.6 | -17.1 ± 0.6
C=C[C@@H](C)[C@@H](C)[C@H](C#N)CC -> C/C=C\C.C=CC(C#N)CC | 61.2 ± 0.8 | +23.9 ± 0.8
C=C[C@@H](C)[C@@H](C)[C@H](C#N)CC -> C=C[C@@H](C)[C@@H](C)[C@]1(CC)C=N1 | 88.7 ± 2.2 | +43.2 ± 0.8
C=C[C@@H](C)[C@@H](C)[C@H](C#N)CC -> C=C[C@@H](C)[C@@H](C)C(=C=N)CC | 93.7 ± 0.8 | +27.5 ± 0.8
C=C(Br)/C(OC1=CC1)=C(\N)F -> C/C(Br)=C(/OC1=CC1)C(=N)F | 26.2 ± 0.8 | -9.9 ± 0.8
C=C(Br)/C(OC1=CC1)=C(\N)F -> C=C(Br)C(=C=N)OC1=CC1.F | 64.9 ± 0.8 | +22.4 ± 0.8
COC(C)/C(C)=C1\CO1 -> CC1=C([O-])C[O+](C)C1C | 30.1 ± 0.4 | +18.6 ± 0.4
COC(C)/C(C)=C1\CO1 -> C/C=C(\C)C1CO1.C=O | 47.7 ± 0.5 | +4.7 ± 0.4
F/C(Cl)=C\C1CC1 -> C=C/C=C\C(F)Cl | 59.5 ± 2.1 | -9.4 ± 0.5
F/C(Cl)=C\C1CC1 -> C=CC/C=C(\F)Cl | 61.7 ± 2.1 | -4.6 ± 0.5
F/C(Cl)=C\C1CC1 -> C=C(C)/C=C(\F)Cl | 73.0 ± 2.1 | -10.0 ± 0.5
C#CC[C@@H]1[CH+][C@@H](CO)CC1 -> C#CC[C@H]1CC[C@H](C=[OH+])C1 | 8.8 ± 0.4 | -20.7 ± 0.4